Loss of acetaldehyde, calculated barrier and reaction energy (gas phase, electronic energies; products apart; closed-shell steps only; ±0.6 kcal/mol)

(barrier, reaction energy; kcal/mol)
CC(O)OC#CBr>>CC=O.O=C=CBr  21  -19
C=COC(O)C=N>>CC=O.N=CC=O  35  +4
CCN(C)C#CCC(C)O>>C=C=CN(C)CC.CC=O  48  +16
C=C(CP)[C@H](N)CO[C@H](C)O>>C=C(CP)C(N)CO.CC=O  49  +14
C[C@H](O)[C@H]1C[C@@H](O)CC1=C=S>>CC=O.OC1CC=C(C=S)C1  54  +11
CC(O)C#CN[SiH3]>>C#CN[SiH3].CC=O  70  +15